Easiest reactions found, calculated (gas phase, no zero-point energy)

CC[C@]12C[C@H]1CN2C

| product | reaction energy (kcal/mol) | barrier (kcal/mol) | kind |
|---|---|---|---|
| C=CC/C(CC)=N/C | -21.5 ± 0.6 | 52.8 ± 2.1 |  |
| C/C=C1\CCCN1C | -34.5 ± 0.6 | 62.0 ± 2.1 |  |
| C/C=C1\C(C)CN1C | -15.1 ± 0.6 | 63.7 ± 0.6 |  |
| C=NC[C@@H]1C[C@H]1CC | -13.0 ± 0.6 | 65.2 ± 2.1 |  |